Calculated relative energies of isomers, kcal/mol (gas phase, no zero-point energy; best shapes found; ±0.5 kcal/mol)

C/C(CC(N)=S)=N/[SiH3] < C=C(N)S/C(C)=N\[SiH3] < C=C(N)SC(=C)N[SiH3]
0.0, 14.0, 16.6

N#CC1=CCCCC1 < C=CCC(C#N)C=C < N=C=C1CC[C@H]2C[C@@H]12 < N=C1C2=C1CCCC2
0.0, 27.4, 39.5, 56.7

C=C(C(N)=O)C1(C)CO1 < C=C(CO)C(=C)C(=N)O < C=C(C(=N)O)C1(C)CO1 < C[C@@]1([C@@]2(C)CO2)NC1=O
0.0, 4.9, 12.6, 31.1

CC1CNC(=O)C1 < CC(C)CN=C=O < CC1CN=C(O)C1 < C=NC(=O)CCC < CC1C=C(O)NC1 < CC(C=N)CC=O < CC(C=C=O)CN < O[C@@]12C[C@@H](CN1)C2 < C=CCNC(=C)O < CC1(CN)CC1=O
0.0, 10.9, 11.8, 26.9, 27.0, 31.6, 36.1, 41.6, 43.3, 54.0